Loss of hydrogen fluoride, calculated (gas phase, electronic energies; products apart; closed-shell steps only; ±0.6 kcal/mol)

(barrier, reaction energy; kcal/mol)
C#CC(C)(F)Cl>>C#CC(=C)Cl.F  65.0  12.3
CC(F)/C(N)=C(/O)NF>>CC(F)C(=[NH2+])C(=N)[O-].F  14.7  -34.7
CC[C@H](O)OC[C@H](F)CF>>CCC(O)O/C=C/CF.F  67.7  10.7
C=C(Cl)C(F)CS>>C=C(Cl)/C=C/S.F  64.8  8.9
CC/N=C(/CF)PC>>C=C(/N=C/C)PC.F  84.3  6.4
C=C(/N=C(\F)C(C)O)OC>>C=C(N=C=C(C)O)OC.F  64.2  32.3
C/N=C(\N)C(N)F>>CNC(=N)C=N.F  30.9  11.5
CO/C(C)=C/C(F)CN(C)C>>C=C(/C=C/CN(C)C)OC.F  45.5  10.4
C=CO[C@H](C)[C@@](C)(F)COC>>C=COC(C)C(=C)COC.F  64.0  18.4
C=NC(F)(NO)N(C)C>>C=N/C(=N\O)N(C)C.F  18.2  3.1
FC1(S)CCCOC1>>F.S=C1CCCOC1  46.4  12.0
CC1=NOCC1F>>Cc1ccon1.F  53.5  -9.4
COP(=O)(O)OCCF>>COP1(=O)OCCO1.F  67.1  9.2
FC1CONCCO1>>C1=CONCCO1.F  54.1  16.6
C[C@H](F)[C@]1(C)CBO1>>C=CC1(C)CBO1.F  60.9  17.5